Easiest reactions found, calculated (gas phase, electronic energies; products apart; from a machine-learned potential, ±0.02 eV)

# CC(C)/C(=C\S)C(C)(O)BS
→ CC(C)[C@H]1[C@H](S)SB[C@]1(C)O: barrier 2.17 eV; energy change -0.66 eV
→ CC(C)[C@H](C=S)[C@](C)(O)BS: barrier 2.22 eV; energy change 0.07 eV
→ B=S.CC(C)/C(=C\S)C(C)O: barrier 2.49 eV; energy change 0.46 eV
→ C[C@@H](CBS)/C(=C\S)[C@H](C)O: barrier 2.59 eV; energy change -0.15 eV

* * *

# CC(C)C(C)N=C=N
→ C=CC(C)C.N#CN: barrier 2.09 eV; energy change 0.74 eV
→ CC=C(C)C.N#CN: barrier 2.14 eV; energy change 0.61 eV
→ C/C=N/C=N.C=CC: barrier 2.86 eV; energy change 1.26 eV  (loss of propene)
→ C=CC(C)C.N=C=N: barrier 3.01 eV; energy change 0.89 eV
→ CC(C)C(C)NC#N: barrier 3.42 eV; energy change -0.16 eV
→ C[C@H]1CC(N)=N[C@@H]1C: barrier 3.66 eV; energy change -0.83 eV
→ C.CC(C)/C=N/C#N: barrier 3.81 eV; energy change 0.56 eV  (loss of methane)
→ CC(C)C1CC(N)=N1: barrier 4.06 eV; energy change 0.17 eV